Computed activation energies (gas phase, no zero-point energy; relative to separate molecules; from a machine-learned potential, ±0.03 eV)

Reactions of CCC1(F)CCC=N1

| product | barrier (eV) | kind |
|---|---|---|
| CCC1=NC=CC1.F | 2.37 | loss of hydrogen fluoride |
| C/C=C1/CCC=N1.F | 2.45 | loss of hydrogen fluoride |
| C=C.FC1=NCCC1 | 2.76 | loss of ethylene |
| CC.FC1=NC=CC1 | 3.41 | loss of ethane |
| CCC1(F)CC[C]N1 | 3.43 | [1,2] hydrogen shift |

---

Reactions of FC1[SiH2]C12OCO2

| product | barrier (eV) | kind |
|---|---|---|
| F/C=C1\OCO[SiH2]1 | 1.22 |  |
| FC1(C=[SiH2])OCO1 | 1.27 |  |
| F/C=C1/OCO[SiH2]1 | 1.54 |  |

---

Reactions of C=C=CC(N)S.N[SiH2]NC=O

| product | barrier (eV) | kind |
|---|---|---|
| C=C(/C=C(\N)S)C(O)N[SiH2]N | 1.78 | addition |
| N[SiH2]N[C@H](O)CC#C[C@H](N)S | 1.92 | addition |
| C=C[C@H](O/C=N\[SiH2]N)[C@H](N)S | 2.28 | addition |

---

Reactions of C=C(C)C=C=O.CC1(Br)N=CS1

| product | barrier (eV) | kind |
|---|---|---|
| CC(=C=C=O)C[C@H]1N[C@](C)(Br)S1 | 1.35 | addition |
| C/C(=C/C=O)CC1=NC(C)(Br)S1 | 1.39 | addition |
| CC(C)=CC(=O)C1=NC(C)(Br)S1 | 2.63 | addition |

---

Reactions of CSC=S.N/C=C/CBr

| product | barrier (eV) | kind |
|---|---|---|
| CS[C@H](S)[C@H](C=N)CBr | 0.73 | addition |
| CSCSC(C=N)CBr | 1.06 | addition |
| CS[C@H](S)[C@@H](N)/C=C/Br | 1.54 | addition |
| CS[C@H](S)[C@H](N)/C=C/Br | 1.66 | addition |
| CSCSN/C=C/CBr | 2.46 | addition |

---

Reactions of COC(C)(CN)CC(C)(C)Cl

| product | barrier (eV) | kind |
|---|---|---|
| C=C(C)CC(C)(CN)OC.Cl | 2.04 | loss of hydrogen chloride |
| COC(C)(C=C(C)C)CN.Cl | 2.04 | loss of hydrogen chloride |
| C/C(=C/C(C)(C)Cl)CN.CO | 2.81 | loss of methanol |